Lowest calculated barriers found (electronic energies, gas phase; products apart; closed-shell steps only)

C=C(C(C)/N=N/C)N1CCC1

| product | barrier (kcal/mol) | reaction energy (kcal/mol) | kind |
|---|---|---|---|
| C/N=N/[C@]1(C)C[C@H]1N1CCC1 | 72.3 ± 2.1 | 7.5 ± 0.8 |  |

---

C=C1[C@H](C)CO[C@@]1(C)O

| product | barrier (kcal/mol) | reaction energy (kcal/mol) | kind |
|---|---|---|---|
| C=C(C(C)=O)C(C)CO | 41.2 ± 0.4 | 1.8 ± 0.4 |  |

---

C[C@H]1C[C@@]12CC[C@H](Cl)C2

| product | barrier (kcal/mol) | reaction energy (kcal/mol) | kind |
|---|---|---|---|
| CC(C)C1=CCC(Cl)C1 | 73.8 ± 2.1 | -9.7 ± 0.6 |  |
| C=C[C@@]1(C)CC[C@H](Cl)C1 | 78.3 ± 2.1 | -5.2 ± 0.6 |  |

---

N=C1CSC(O)(/C(O)=C/Cl)C1

| product | barrier (kcal/mol) | reaction energy (kcal/mol) | kind |
|---|---|---|---|
| N=C(CS)CC(=O)/C(O)=C/Cl | 42.3 ± 0.8 | 2.6 ± 0.8 |  |
| N[C@]12CS[C@](O)(C1)/C(=C/Cl)O2 | 47.1 ± 0.8 | -3.0 ± 0.8 |  |
| N=C(C=S)C/C(O)=C(/O)CCl | 47.5 ± 0.8 | 13.3 ± 0.8 |  |
| CSC(O)(CC#N)/C(O)=C/Cl | 94.9 ± 0.8 | 3.6 ± 0.8 |  |

---

C=C/N=C(\Cl)C(Cl)COC

| product | barrier (kcal/mol) | reaction energy (kcal/mol) | kind |
|---|---|---|---|
| C=CN=C=C(Cl)COC.Cl | 46.8 ± 0.7 | 33.8 ± 0.7 | loss of hydrogen chloride |
| C=C/N=C(Cl)/C=C/OC.Cl | 60.4 ± 0.7 | 7.8 ± 0.7 | loss of hydrogen chloride |
| C=CN/C(Cl)=C(/Cl)COC | 68.4 ± 0.7 | 7.7 ± 0.7 | [1,3] hydrogen shift |

---

CO[C@](C)(O)[C@H]1NO1

| product | barrier (kcal/mol) | reaction energy (kcal/mol) | kind |
|---|---|---|---|
| COC(C)(O)NC=O | 36.0 ± 2.1 | -66.5 ± 0.6 |  |
| COC(C)=O.NC=O | 39.4 ± 2.1 | -68.7 ± 0.6 |  |
| COC(C)=O.N=CO | 41.1 ± 2.1 | -57.9 ± 0.6 |  |
| CC(=O)C1NO1.CO | 48.6 ± 0.6 | 13.2 ± 0.6 | loss of methanol |
| CO/C(C)=C1/NO1.O | 80.8 ± 0.6 | 31.7 ± 0.6 | loss of water |